Partners for C=C/C=C/OC: lowest computed barriers found (gas phase, electronic energies; relative to separate molecules)

barrier and reaction energy in eV
vinyl alcohol → CO[C@H]1C=CCC[C@H]1O   1.16 ± 0.02   -1.69 ± 0.02
acetic acid → C/C=C\C(OC)OC(C)=O   1.19 ± 0.02   -0.57 ± 0.02
1,3-butadiene → C=C[C@H]1CC=CC[C@@H]1OC   1.21 ± 0.02   -1.57 ± 0.02
methyl vinyl ether → CO[C@H]1CC=C[C@H](OC)C1   1.24 ± 0.02   -1.58 ± 0.02
pyrrole → CO/C=C/[C@H]1C[C@H]2C=C[C@@H]1N2   1.43 ± 0.03   0.07 ± 0.03
phosphine → C/C=C\C(P)OC   1.45 ± 0.02   -0.70 ± 0.02